Loss of water, calculated (electronic energies, gas phase; products apart; closed-shell steps only; from a machine-learned potential)

barrier, reaction energy in kcal/mol
O=C1CCN1O>>O.O=C1CC=N1  72.3 ± 0.5  -12.3 ± 0.4
CC(N)(C=S)CCO>>C=CC(C)(N)C=S.O  73.8 ± 0.6  +16.4 ± 0.6
CCNC#CC1(O)CCO1>>CCN=C=C=C1CCO1.O  60.0 ± 0.7  +10.7 ± 0.7
OC1NNCO1>>C1=NNCO1.O  52.1 ± 0.4  +10.1 ± 0.4
OC[C@@H]1C[Si@@H]1Cl>>C=C1C[SiH]1Cl.O  69.7 ± 0.4  +18.6 ± 0.4
CCC(O)(OC)SONC>>C/C=C(\OC)SONC.O  69.4 ± 0.7  +19.9 ± 0.7
CPCC(=O)/C(=C\O)C(C)O>>C=C/C(=C/O)C(=O)CPC.O  77.9 ± 0.8  +13.3 ± 0.8
CCCNC(O)NS>>CCC/N=C/NS.O  47.0 ± 0.6  +7.2 ± 0.6
CCCCSC(C)CO>>C=C(C)SCCCC.O  71.7 ± 0.6  +9.8 ± 0.6
C/C=C(\O)CCCO>>C=CC/C(O)=C/C.O  74.8 ± 0.3  +14.5 ± 0.3
CC(O)SC1=CCCCO1>>C=CSC1=CCCCO1.O  77.5 ± 0.7  +17.4 ± 0.7
C[C@@H]1C[C@]1(O)CCl>>CC1C/C1=C/Cl.O  78.9 ± 0.5  +25.1 ± 0.5
O=C(O)CC1CCN=N1>>O.O=C=CC1CCN=N1  79.7 ± 0.6  +39.2 ± 0.6